Easiest reactions found, calculated (electronic energies, gas phase; relative to separate molecules; products apart, ions in contact; closed-shell steps only; from a machine-learned potential)

# SSSC1=C=NC=CC=N1

| product | barrier (eV) | reaction energy (eV) |
|---|---|---|
| SSSC1=NC=CC2N=C12 | 0.34 ± 0.03 | -0.07 ± 0.03 |
| SSS[C]c1ncccn1 | 1.28 ± 0.04 | -0.85 ± 0.03 |
| S=c1c#[n+]cccn1.[S-]S | 1.50 ± 0.09 | 1.41 ± 0.09 |
| SSSC1=NC2C=CN=C12 | 1.97 ± 0.03 | -0.11 ± 0.03 |

* * *

# C/C=C/C(C)/C=C\N

| product | barrier (eV) | reaction energy (eV) |
|---|---|---|
| CC[C@@H]1[C@@H](C)[C@@H]1C=N | 1.60 ± 0.03 | 0.15 ± 0.02 |
| C/C=C/C(C)C[C]N | 2.77 ± 0.02 | 1.46 ± 0.02 |

* * *

# NCC(F)CCF

| product | barrier (eV) | reaction energy (eV) |
|---|---|---|
| F.NC/C=C/CF | 2.57 ± 0.02 | 0.74 ± 0.02 |
| F.NC/C=C\CF | 2.68 ± 0.02 | 0.82 ± 0.02 |
| F.N/C=C/CCF | 2.71 ± 0.02 | 0.49 ± 0.02 |
| F.FC1CCNC1 | 2.74 ± 0.02 | 0.14 ± 0.02 |
| C=CC(F)CN.F | 2.76 ± 0.02 | 0.62 ± 0.02 |
| F.N/C=C\CCF | 2.86 ± 0.02 | 0.44 ± 0.02 |
| [NH3+]C[C-](F)CCF | 3.09 ± 0.02 | 3.01 ± 0.02 |
| C[C@@H](F)[C@H](F)CN | 3.74 ± 0.02 | -0.05 ± 0.02 |

* * *

# C=C(C)COC(O)Cl

| product | barrier (eV) | reaction energy (eV) |
|---|---|---|
| C=C(C)COC=O.Cl | 0.87 ± 0.02 | -0.10 ± 0.02 |
| C=C(C)CO.O=CCl | 1.99 ± 0.02 | 0.49 ± 0.02 |
| C=C(C)C.O=C(O)Cl | 2.10 ± 0.02 | -0.39 ± 0.02 |
| CC1(C)COC(Cl)O1 | 2.34 ± 0.02 | -0.60 ± 0.02 |
| C[C@H]1CO[C@H](Cl)OC1 | 3.33 ± 0.02 | -0.42 ± 0.02 |

* * *

# O=C1S[C@@]2(O)O[C@@H]12

| product | barrier (eV) | reaction energy (eV) |
|---|---|---|
| O=CC(O)=S.[C-]#[O+] | 0.76 ± 0.02 | -1.16 ± 0.02 |
| [O-]c1coc(O)[s+]1 | 1.03 ± 0.02 | -0.46 ± 0.02 |
| O=C(O)C1SC1=O | 1.14 ± 0.02 | -1.54 ± 0.02 |

* * *

# C/C=C(\CBr)C(=N)CF

| product | barrier (eV) | reaction energy (eV) |
|---|---|---|
| Br.C=CC(=C)C(=N)CF | 1.98 ± 0.03 | 1.03 ± 0.03 |
| CCC1(CBr)N=C1CF | 3.17 ± 0.09 | 1.08 ± 0.03 |
| C/C=C\CBr.N#CCF | 4.51 ± 0.03 | 0.73 ± 0.03 |

* * *

# CPC1(CO)C=C(F)CC1

| product | barrier (eV) | reaction energy (eV) |
|---|---|---|
| C=O.CPC1=CC(F)CC1 | 2.26 ± 0.03 | 0.78 ± 0.03 |
| C=P.OCC1=CC(F)CC1 | 2.37 ± 0.03 | 1.17 ± 0.03 |
| CP1[C@@H]2[C@@H](F)CC[C@@]21CO | 2.54 ± 0.03 | -0.30 ± 0.03 |
| CP.OCC1=CC(F)=CC1 | 2.54 ± 0.03 | 1.00 ± 0.03 |
| CP[C@@]12CC[C@@](F)(C1)OC2 | 3.09 ± 0.03 | -0.47 ± 0.03 |
| CC/C(F)=C\C(CO)=P\C | 3.74 ± 0.03 | 0.59 ± 0.03 |
| CC/C(F)=C\C(CO)=P/C | 3.76 ± 0.03 | 0.59 ± 0.03 |
| C=O.CPC1C=C(F)CC1 | 4.02 ± 0.03 | 0.88 ± 0.03 |

* * *

# C#CC(=O)C=C.CC/C=C/N

| product | barrier (eV) | reaction energy (eV) |
|---|---|---|
| C#CC1=CC[C@@H](CC)[C@H](N)O1 | 0.43 ± 0.03 | -1.37 ± 0.03 |
| C=CC(=O)C(=C)C(N)/C=C\C | 1.10 ± 0.03 | -1.61 ± 0.03 |
| C#C[C@@](O)(C=C)[C@H](C=N)CC | 1.16 ± 0.03 | -0.47 ± 0.03 |
| C#CC(=O)[C@@H](C)[C@H](C=N)CC | 1.23 ± 0.03 | -1.08 ± 0.03 |
| C=CC(=O)C(=C)C(C=N)CC | 1.36 ± 0.03 | -1.77 ± 0.03 |
| C#C/C(=C/C)O/C(N)=C\CC | 2.30 ± 0.03 | -0.48 ± 0.03 |